Computed activation energies (gas phase, no zero-point energy; closed-shell steps only; ±0.8 kcal/mol)

**C/N=C1\[C@@H]2C[C@@H](N2)OP1C#N**

| product | barrier (kcal/mol) | kind |
|---|---|---|
| C/N=C(\C1CC=N1)P(O)C#N | 36.5 |  |
| C/N=C1\[C@@H]2C[C@@H]3OP1C(=N)N32 | 68.7 |  |
| C=C/C(=N\C)P(C#N)OC=N | 77.5 |  |
| CN[C@]12[C@@H]3C[C@H](OP1C#N)N32 | 78.5 |  |

**C/C=C\c1cccc(OC(C)=O)c1**

| product | barrier (kcal/mol) | kind |
|---|---|---|
| CC(=O)OC1=CC=CC2=C[C@@H](C)[C@H]21 | 62.1 | ring closure (ring of 4) |